Calculated reactions, lowest barriers found (electronic energies, gas phase; products apart, ions in contact; from a machine-learned potential)

# C#C[C@]1(Cl)C(=C)[C@@H]1N(C)C
- C#CC(C(Cl)=C=C)N(C)C: ΔE = -5.7 ± 0.7 kcal/mol; barrier 45.5 ± 0.7 kcal/mol
- C#CC1=C(N(C)C)C1=C.Cl: ΔE = 14.6 ± 0.7 kcal/mol; barrier 62.7 ± 2.2 kcal/mol  (loss of hydrogen chloride)

# S=C1N=C=C2OC2O1
- [O-]c1c#[n+]c(=S)oc1: ΔE = -32.9 ± 2.1 kcal/mol; barrier 3.7 ± 0.6 kcal/mol  (ring opening)

# C=NCCC(C)(C)O
- CC1(C)CCNCO1: ΔE = -8.9 ± 0.6 kcal/mol; barrier 53.7 ± 0.6 kcal/mol
- C=CC(C)(C)O.C=N: ΔE = 24.3 ± 0.6 kcal/mol; barrier 71.2 ± 0.6 kcal/mol
- C=NCCC(=C)C.O: ΔE = 18.3 ± 0.6 kcal/mol; barrier 71.5 ± 0.6 kcal/mol  (loss of water)
- C=NCC=C(C)C.O: ΔE = 18.1 ± 0.6 kcal/mol; barrier 73.2 ± 0.6 kcal/mol  (loss of water)
- C.C=NCCC(C)=O: ΔE = 9.4 ± 0.6 kcal/mol; barrier 89.9 ± 0.6 kcal/mol  (loss of methane)
- C=NCC.CC(C)=O: ΔE = 12.3 ± 0.6 kcal/mol; barrier 90.4 ± 0.6 kcal/mol  (loss of acetone)

# C/[O+]=C(/O)C[SiH3]
- CO.[O+]#CC[SiH3]: ΔE = 19.2 ± 0.4 kcal/mol; barrier 47.6 ± 0.4 kcal/mol  (loss of methanol)

# CNC(O)(F)N(O)C(C)=O
- C/C(O)=N\O.CNC(=O)F: ΔE = 2.6 ± 0.7 kcal/mol; barrier 11.6 ± 0.7 kcal/mol
- C[NH2+]C([O-])(F)N(O)C(C)=O: ΔE = 8.2 ± 0.7 kcal/mol; barrier 35.9 ± 0.7 kcal/mol  ([1,3] hydrogen shift)
- CNC(=O)N(O)C(C)=O.F: ΔE = -10.3 ± 0.7 kcal/mol; barrier 40.7 ± 0.7 kcal/mol  (loss of hydrogen fluoride)

# O[C@H]1C(=S)[C@@H]1C1=NS1
- O=C/C(S)=C\C1=NS1: ΔE = -33.5 ± 0.6 kcal/mol; barrier 4.8 ± 0.6 kcal/mol
- OC1S/C1=C\C1=NS1: ΔE = -20.5 ± 0.6 kcal/mol; barrier 12.9 ± 0.6 kcal/mol  ([1,3] shift of a group)
- O/C=C1\C=C([S-])N=[S+]1: ΔE = -36.5 ± 2.1 kcal/mol; barrier 19.4 ± 2.1 kcal/mol
- O[C@H]1C(=S)[C@@H]1N=C=S: ΔE = -32.6 ± 0.6 kcal/mol; barrier 36.7 ± 2.2 kcal/mol